Lowest calculated barriers found (gas phase, electronic energies; reactants and products apart; from a machine-learned potential)

CS.O=C=NCC=O
- CSC(=O)NCC=O: activation energy 32.3 ± 0.6 kcal/mol, reaction energy -22.4 ± 0.6 kcal/mol  (addition)
- CN=C=O.CSC=O: activation energy 63.4 ± 0.6 kcal/mol, reaction energy -7.2 ± 0.6 kcal/mol

---

CC(C)CN=C=O.CS
- CSC(=O)NCC(C)C: activation energy 31.8 ± 0.6 kcal/mol, reaction energy -21.5 ± 0.6 kcal/mol  (addition)
- CS/C(O)=N/CC(C)C: activation energy 42.7 ± 0.6 kcal/mol, reaction energy -2.1 ± 0.6 kcal/mol  (addition)
- CC(C)CNC(=O)CS: activation energy 70.0 ± 0.6 kcal/mol, reaction energy -18.8 ± 0.6 kcal/mol  (addition)

---

CS.O=C=NCC(=O)O
- CSC(O)(O)CN=C=O: activation energy 41.0 ± 0.6 kcal/mol, reaction energy 3.0 ± 0.6 kcal/mol  (addition)
- CSC(=O)CN=C=O.O: activation energy 43.8 ± 0.6 kcal/mol, reaction energy 1.0 ± 0.6 kcal/mol

---

CN=C=O.CS
- CNC(=O)SC: activation energy 31.2 ± 0.4 kcal/mol, reaction energy -21.4 ± 0.4 kcal/mol  (addition)
- C/N=C(/O)SC: activation energy 37.9 ± 0.4 kcal/mol, reaction energy -4.9 ± 0.4 kcal/mol  (addition)

---

CN(C)CN=C=O.CS
- CSC(=O)NCN(C)C: activation energy 33.7 ± 0.6 kcal/mol, reaction energy -20.6 ± 0.6 kcal/mol  (addition)
- CNCN=C=O.CSC: activation energy 70.7 ± 0.6 kcal/mol, reaction energy -3.1 ± 0.6 kcal/mol
- CSN(C=O)CN(C)C: activation energy 77.7 ± 2.1 kcal/mol, reaction energy -3.8 ± 0.6 kcal/mol  (addition)

---

CS.O=C=NCC1CO1
- CS/C(O)=N\CC1CO1: activation energy 41.8 ± 0.6 kcal/mol, reaction energy -4.4 ± 0.6 kcal/mol  (addition)
- O=C(CS)NCC1CO1: activation energy 68.5 ± 0.6 kcal/mol, reaction energy -18.7 ± 0.6 kcal/mol  (addition)
- CSN(C=O)CC1CO1: activation energy 75.7 ± 2.1 kcal/mol, reaction energy -5.1 ± 0.6 kcal/mol  (addition)
- O/C(CS)=N/CC1CO1: activation energy 79.8 ± 0.6 kcal/mol, reaction energy -3.1 ± 0.6 kcal/mol  (addition)

---

CN=C=O.CO
- CNC(=O)OC: activation energy 29.5 ± 0.4 kcal/mol, reaction energy -26.4 ± 0.4 kcal/mol  (addition)
- C/N=C(/O)OC: activation energy 40.4 ± 0.4 kcal/mol, reaction energy -4.9 ± 0.4 kcal/mol  (addition)
- CN(C)C(=O)O: activation energy 68.0 ± 0.4 kcal/mol, reaction energy -31.3 ± 0.4 kcal/mol
- C/N=C(\O)OC: activation energy 75.8 ± 0.4 kcal/mol, reaction energy -6.8 ± 0.4 kcal/mol
- C/N=C(/O)CO: activation energy 86.5 ± 0.4 kcal/mol, reaction energy -4.8 ± 0.4 kcal/mol  (addition)

---

CO.O=C=NCC1CCC1
- COC(=O)NCC1CCC1: activation energy 29.7 ± 0.7 kcal/mol, reaction energy -26.8 ± 0.7 kcal/mol  (addition)
- COCCCCCN=C=O: activation energy 79.2 ± 2.1 kcal/mol, reaction energy -19.9 ± 0.7 kcal/mol
- CCC(CN=C=O)COC: activation energy 83.2 ± 2.1 kcal/mol, reaction energy -21.1 ± 0.7 kcal/mol

---

CO.O=C=NCCC(=O)O
- COC(=O)NCCC(=O)O: activation energy 30.9 ± 0.7 kcal/mol, reaction energy -28.3 ± 0.7 kcal/mol  (addition)

---

CO.CP(C)CN=C=O
- CO/C(O)=N\CP(C)C: activation energy 43.5 ± 0.6 kcal/mol, reaction energy -5.4 ± 0.6 kcal/mol  (addition)
- CON([C]O)CP(C)C: activation energy 75.8 ± 0.7 kcal/mol, reaction energy 63.9 ± 0.6 kcal/mol  (addition)
- CN(CP(C)C)C(=O)O: activation energy 83.3 ± 0.6 kcal/mol, reaction energy -31.4 ± 0.6 kcal/mol
- CP(C)CNC(=O)CO: activation energy 87.5 ± 0.6 kcal/mol, reaction energy -22.3 ± 0.6 kcal/mol  (addition)

---

CO.N#CCCN=C=O
- COC(=O)NCCC#N: activation energy 28.2 ± 0.6 kcal/mol, reaction energy -29.1 ± 0.6 kcal/mol  (addition)

---

CO.O=C=NCC(F)(F)F
- COC(=O)NCC(F)(F)F: activation energy 27.0 ± 0.7 kcal/mol, reaction energy -28.6 ± 0.7 kcal/mol  (addition)
- CO/C(O)=N\CC(F)(F)F: activation energy 64.6 ± 0.7 kcal/mol, reaction energy -8.4 ± 0.7 kcal/mol